Loss of methanethiol, calculated barrier and reaction energy (gas phase, electronic energies; products apart; closed-shell steps only; machine-learned potential, ±0.03 eV)

(barrier, reaction energy; eV)
C=C[C@H](O)S[C@](C)([SiH2]O)SC → C=CC(O)SC(=C)[SiH2]O.CS: 2.57, 0.96
CO/C=C(/N)C(S)SC → CO/C=C(/N)C=S.CS: 1.66, 0.61
CS[C@@]1(C)[C@H]2C[C@H]21 → C=C1[C@@H]2C[C@H]12.CS: 2.80, 1.40
CO/C(=C/N)C(C)(OC)SC → CO/C(C)=C(\C=N)OC.CS: 1.62, 0.79